Easiest reactions found, calculated (electronic energies, gas phase; products apart; closed-shell steps only; from a machine-learned potential)

Reactant: CC1(N)CCNC=N1
Product: CC1=NC=NCC1.N
Reaction energy: 16.3 ± 0.6 kcal/mol
Barrier: 41.8 ± 0.6 kcal/mol

Reactant: CC1(N)CCNC=N1
Product: C/C(N)=N/C=N.C=C
Reaction energy: 25.9 ± 0.6 kcal/mol
Barrier: 56.3 ± 0.6 kcal/mol

Reactant: CC1(N)CCNC=N1
Product: CC(=N)CCNC=N
Reaction energy: 11.8 ± 0.6 kcal/mol
Barrier: 58.0 ± 0.6 kcal/mol

Reactant: CC1(N)CCNC=N1
Product: C/C(N)=N\C=N.C=C
Reaction energy: 30.9 ± 0.6 kcal/mol
Barrier: 58.3 ± 0.6 kcal/mol

Reactant: CC1(N)CCNC=N1
Product: CC1([NH3+])[CH-]CNC=N1
Reaction energy: 67.9 ± 0.6 kcal/mol
Barrier: 69.8 ± 0.6 kcal/mol

Reactant: CC1(N)CCNC=N1
Product: C.NC1=NC=NCC1
Reaction energy: 8.9 ± 0.6 kcal/mol
Barrier: 73.2 ± 0.6 kcal/mol

Reactant: CC1(N)CCNC=N1
Product: [C-]#[N+]C(C)(N)CCN
Reaction energy: 24.9 ± 0.6 kcal/mol
Barrier: 87.2 ± 0.6 kcal/mol

Reactant: CC1(N)CCNC=N1
Product: C=N/C=N\C(C)(C)N
Reaction energy: 25.6 ± 0.6 kcal/mol
Barrier: 104.8 ± 2.1 kcal/mol

Reactant: C=C=CN(N)[C@H]1C[C@@H]1C
Product: C#CC.CC1C/C1=N/N
Reaction energy: 21.8 ± 0.6 kcal/mol
Barrier: 60.0 ± 0.6 kcal/mol

Reactant: C=C=CN(N)[C@H]1C[C@@H]1C
Product: C=C=[C-]N([NH3+])[C@H]1C[C@@H]1C
Reaction energy: 61.1 ± 0.7 kcal/mol
Barrier: 63.0 ± 0.7 kcal/mol

Reactant: C=C=CN(N)[C@H]1C[C@@H]1C
Product: C=C/C=N\N.CC1=CC1
Reaction energy: 21.3 ± 0.7 kcal/mol
Barrier: 65.4 ± 0.7 kcal/mol

Reactant: NCN(CC(O)=S)OC(=O)F
Product: C=NCN.O=C(O)F.O=C=S
Reaction energy: -30.7 ± 0.8 kcal/mol
Barrier: 30.8 ± 0.8 kcal/mol

Reactant: NCN(CC(O)=S)OC(=O)F
Product: NC/N=C\C(O)=S.O=C(O)F
Reaction energy: -21.8 ± 0.8 kcal/mol
Barrier: 37.3 ± 0.8 kcal/mol

Reactant: NCN(CC(O)=S)OC(=O)F
Product: NC/N=C/C(O)=S.O=C(O)F
Reaction energy: -25.6 ± 0.8 kcal/mol
Barrier: 38.3 ± 0.8 kcal/mol

Reactant: NCN(CC(O)=S)OC(=O)F
Product: N/C=N\CC(O)=S.O=C(O)F
Reaction energy: -35.7 ± 0.8 kcal/mol
Barrier: 39.1 ± 0.8 kcal/mol

Reactant: NCN(CC(O)=S)OC(=O)F
Product: N/C=N/CC(O)=S.O=C(O)F
Reaction energy: -34.7 ± 0.8 kcal/mol
Barrier: 39.7 ± 0.8 kcal/mol

Reactant: NCN(CC(O)=S)OC(=O)F
Product: NCN(COC(=O)F)C(O)=S
Reaction energy: -45.6 ± 0.8 kcal/mol
Barrier: 60.0 ± 0.8 kcal/mol

Reactant: C=C1[C@H]2[SiH2]NP1[C@@]2(C)O
Product: CC(=O)P1N[SiH2]C=C1C
Reaction energy: -22.9 ± 0.7 kcal/mol
Barrier: 30.0 ± 0.7 kcal/mol

Reactant: C=C1[C@H]2[SiH2]NP1[C@@]2(C)O
Product: C=C1[P-]N[SiH2]C1C(C)=[OH+]
Reaction energy: 29.6 ± 2.1 kcal/mol
Barrier: 31.3 ± 2.1 kcal/mol

Reactant: C=C1[C@H]2[SiH2]NP1[C@@]2(C)O
Product: CC(=O)C1[SiH2]NP=C1C
Reaction energy: -24.1 ± 0.6 kcal/mol
Barrier: 33.5 ± 0.7 kcal/mol